Calculated reaction energies (gas phase, electronic energies; reactants and products apart; closed-shell steps only)

reactant: CC(=O)OC1CN1.Cl
product: C[C@](O)(Cl)O[C@H]1CN1
reaction energy: 3.1 ± 0.6 kcal/mol

reactant: CC(=O)OC1CN1.Cl
product: CC(=O)OC(N)CCl
reaction energy: -36.5 ± 0.6 kcal/mol

reactant: CC(=O)OC1CN1.Cl
product: C/N=C\OC(C)=O.Cl
reaction energy: -15.4 ± 0.6 kcal/mol

reactant: C=CC1CN1.Cl
product: C=CC(Cl)CN
reaction energy: -29.2 ± 0.4 kcal/mol

reactant: C=CC1CN1.Cl
product: C[C@H](Cl)[C@H]1CN1
reaction energy: -21.3 ± 0.4 kcal/mol

reactant: C=CC1CN1.Cl
product: C=CC(Cl)NC
reaction energy: -26.7 ± 0.4 kcal/mol

reactant: C=CC1CN1.Cl
product: ClCCC1CN1
reaction energy: -19.4 ± 0.4 kcal/mol

reactant: COc1ccc(C2CN2)cc1.Cl
product: COC1=C[C@H](Cl)[C@@H]([C@@H]2CN2)C=C1
reaction energy: 15.0 ± 0.8 kcal/mol

reactant: COc1ccc(C2CN2)cc1.Cl
product: COC1=CC[C@](Cl)([C@H]2CN2)C=C1
reaction energy: 14.0 ± 0.8 kcal/mol

reactant: COc1ccc(C2CN2)cc1.Cl
product: COC1=CC=C([C@H]2CN2)C[C@@H]1Cl
reaction energy: 11.8 ± 0.8 kcal/mol

reactant: COc1ccc(C2CN2)cc1.Cl
product: COC1=CC[C@](Cl)([C@@H]2CN2)C=C1
reaction energy: 13.5 ± 0.8 kcal/mol

reactant: C#N.COC(=O)C1CN1
product: CO/C(OC=N)=C1\CN1
reaction energy: 33.9 ± 0.7 kcal/mol

reactant: C#N.COC(=O)C1CN1
product: C/N=C\OC(=O)C1CN1
reaction energy: -7.7 ± 0.6 kcal/mol

reactant: C#N.SC1CN1
product: N=CSC1CN1
reaction energy: -10.3 ± 0.4 kcal/mol

reactant: C#N.SC1CN1
product: N=CN1CC1S
reaction energy: -10.9 ± 0.4 kcal/mol

reactant: C#N.SC1CN1
product: SC1CN=CN1
reaction energy: -42.0 ± 0.4 kcal/mol

reactant: C#N.OCCC1CN1
product: N=COCCC1CN1
reaction energy: -12.5 ± 0.6 kcal/mol

reactant: C#N.OCCC1CN1
product: N=C[C@H](O)C[C@H]1CN1
reaction energy: -12.8 ± 0.6 kcal/mol